Isomers by computed energy, kJ/mol (gas phase, electronic energies; best shapes found; ±1 kJ/mol)

| isomer | energy |
|---|---|
| CCCOC=O | 0 |
| OC1CCCO1 | 24 |
| O=CCCCO | 51 |